Computed reactions, easiest found (electronic energies, gas phase; reactants and products apart; closed-shell steps only; from a machine-learned potential)

From O/C(F)=C\CCS

| product | barrier (kJ/mol) | reaction energy (kJ/mol) | kind |
|---|---|---|---|
| O=C(F)CCCS | 118 ± 2 | -92 ± 2 |  |
| C=CC(O)F.C=S | 207 ± 2 | +125 ± 2 |  |
| F.O=C=CCCS | 215 ± 2 | +47 ± 2 | loss of hydrogen fluoride |
| OC1(F)CCCS1 | 225 ± 2 | -80 ± 2 |  |
| O=C(F)/C=C\CS.[H][H] | 249 ± 2 | +61 ± 2 | loss of hydrogen |
| C=CC(=O)F.CS | 258 ± 2 | +14 ± 2 | loss of methanethiol |

---

From C=CC(C)OP.CNN(C)CS

| product | barrier (kJ/mol) | reaction energy (kJ/mol) | kind |
|---|---|---|---|
| CNN(C)CS[C@H](C)[C@H](C)OP | 222 ± 4 | -87 ± 4 | addition |

---

From NC1=C[C@H]2N[C@@]12O

| product | barrier (kJ/mol) | reaction energy (kJ/mol) | kind |
|---|---|---|---|
| Nc1cc[nH]c1O | 111 ± 9 | -262 ± 2 | ring opening |

---

From C#C[C@](C)(OC)[C@@H](Cl)CPN

| product | barrier (kJ/mol) | reaction energy (kJ/mol) | kind |
|---|---|---|---|
| C=C=C(C)C(Cl)CPN.C=O | 191 ± 3 | +35 ± 3 | loss of formaldehyde |
| C#CC(C)(/C=C/PN)OC.Cl | 230 ± 3 | +78 ± 3 | loss of hydrogen chloride |
| C=C=C(C)OC.NP/C=C\Cl | 252 ± 3 | +91 ± 3 |  |
| COC=C=C(C)C(Cl)CPN | 286 ± 3 | -16 ± 3 | [1,3] shift of a group |
| C#CC(=C)C(Cl)CPN.CO | 298 ± 3 | +75 ± 3 | loss of methanol |

---

From C=C(N)C(N)=S.O=C(Br)C(O)F

| product | barrier (kJ/mol) | reaction energy (kJ/mol) | kind |
|---|---|---|---|
| C=C(N)C(N)=S.F.O=CC(=O)Br | 56 ± 4 | +57 ± 4 | loss of hydrogen fluoride |
| NC1=C(N)S[C@](Br)([C@H](O)F)OC1 | 75 ± 4 | +2 ± 4 | [4+2] cycloaddition |
| Br.C=C(NC(=O)C(O)F)C(N)=S | 77 ± 4 | -60 ± 4 |  |
| N=C(C[C@](O)(Br)[C@H](O)F)C(N)=S | 119 ± 4 | -76 ± 4 | addition |
| C=C(N)C(N)(S)O/C(Br)=C(\O)F | 162 ± 4 | +88 ± 4 | addition |

---

From N=C=NC1CP1O

| product | barrier (kJ/mol) | reaction energy (kJ/mol) | kind |
|---|---|---|---|
| NC1=NC2CP2O1 | 151 ± 2 | -91 ± 2 |  |
| C=CP(O)NC#N | 185 ± 2 | -81 ± 2 |  |
| N=C1NC2CP2O1 | 201 ± 2 | -50 ± 2 |  |
| N#C/N=C/CPO | 202 ± 2 | -24 ± 2 |  |
| N#CN.OP1C=C1 | 222 ± 2 | +93 ± 2 |  |
| OP1C=CN=CN1 | 225 ± 9 | -152 ± 2 |  |
| CP(O)/C=N/C#N | 262 ± 2 | -39 ± 2 |  |